Isomers by computed energy, kJ/mol (gas phase, electronic energies; best shapes found; ±3 kJ/mol)

O=[N+]([O-])NCC(O)CF  0
[O-]/[N+](O)=N\CC(O)CF  41
N=[N+]([O-])OCC(O)CF  67